Computed reactions, easiest found (electronic energies, gas phase; products apart; ±0.6 kcal/mol)

product, barrier, reaction energy (kcal/mol)

Reactions of COP(OC)OCS
C=S.COP(O)OC	44	+16
C=O.COP(S)OC	59	+24
C=O.COPOCS	72	+44

Reactions of C=CC(N)(O)CC(C)C
C=CC(=O)CC(C)C.N	41	+4
C=CC(=N)CC(C)C.O	51	+8
C=C/C(N)=C/C(C)C.O	54	+9
C/C=C(\N)O.C=C(C)C	58	+16
C/C=C(/N)O.C=C(C)C	59	+16
C=C.CC(C)CC(N)=O	76	-3
C=CC(N)=O.CC(C)C	77	-5
C[C@@H]1C[C@@H](C)[C@](N)(O)C1	91	-18
C=C.CC(C)CC(=N)O	96	+8
CC1(C)CCC(N)(O)C1	102	-19

Reactions of CC(N)(O)[N+](=O)[O-]
CC(N)=O.O=NO	13	-2
CC(=N)O.O=NO	26	+8
CC(N)=O.O=[NH+][O-]	31	+5
C=C(N)O.O=NO	35	+21

Reactions of CC(=O)CCC(N)(O)c1ccc(F)cc1
CC(=O)CCC(=O)c1ccc(F)cc1.N	35	+4
CC(=O)CCC(=N)c1ccc(F)cc1.O	56	+10
CCC(C)=O.NC(=O)c1ccc(F)cc1	77	-2